Easiest reactions found, calculated (electronic energies, gas phase; products apart; closed-shell steps only)

{
  "reactant": "O=C/C=C/C(O)=S",
  "reactions_ev": [
    {
      "product": "O=C/C=C/C(=O)S",
      "reaction_energy": 0.01,
      "barrier": 1.34,
      "error": 0.02,
      "type": "[1,3] hydrogen shift"
    },
    {
      "product": "O=CCC1SC1=O",
      "reaction_energy": 0.4,
      "barrier": 2.8,
      "error": 0.02
    },
    {
      "product": "O=CC=C=C(O)S",
      "reaction_energy": 1.39,
      "barrier": 2.94,
      "error": 0.02,
      "type": "[1,3] hydrogen shift"
    },
    {
      "product": "O=CC1CC(=O)S1",
      "reaction_energy": -0.24,
      "barrier": 3.22,
      "error": 0.09
    },
    {
      "product": "O.O=CC=C=C=S",
      "reaction_energy": 1.86,
      "barrier": 3.8,
      "error": 0.02,
      "type": "loss of water"
    }
  ]
}


{
  "reactant": "C[C@@H]1C/C(=C/F)[C@@H](C)C1",
  "reactions_ev": [
    {
      "product": "C=CCC(C)C(=C)CF",
      "reaction_energy": 0.88,
      "barrier": 3.02,
      "error": 0.03
    }
  ]
}


{
  "reactant": "CCN[C@@]1(C)S[C@@]1(C)CN",
  "reactions_ev": [
    {
      "product": "CC/[NH+]=C(\\C)C(C)([S-])CN",
      "reaction_energy": 0.36,
      "barrier": 0.87,
      "error": 0.03,
      "type": "ring opening"
    },
    {
      "product": "CCNC(=S)C(C)(C)CN",
      "reaction_energy": -0.66,
      "barrier": 2.78,
      "error": 0.03
    },
    {
      "product": "C=N.CCN[C@@]1(C)S[C@@H]1C",
      "reaction_energy": 1.07,
      "barrier": 4.57,
      "error": 0.03
    }
  ]
}


{
  "reactant": "CC1(C)C/C(=N\\C=N)C1=S",
  "reactions_ev": [
    {
      "product": "CC1(C)C=C(/N=C\\N)C1=S",
      "reaction_energy": -0.35,
      "barrier": 1.28,
      "error": 0.03,
      "type": "[1,5] hydrogen shift"
    }
  ]
}


{
  "reactant": "C#CC(=O)OC(C)C",
  "reactions_ev": [
    {
      "product": "C#CC(=O)O.C=CC",
      "reaction_energy": 0.86,
      "barrier": 2.18,
      "error": 0.01,
      "type": "loss of propene"
    },
    {
      "product": "C=C=C=O.CC(C)=O",
      "reaction_energy": 1.03,
      "barrier": 2.32,
      "error": 0.01,
      "type": "loss of acetone"
    },
    {
      "product": "CC(C)OC=C=C=O",
      "reaction_energy": 0.26,
      "barrier": 2.92,
      "error": 0.01,
      "type": "[1,3] shift of a group"
    }
  ]
}


{
  "reactant": "N=C(Cl)C(O)C=O",
  "reactions_ev": [
    {
      "product": "Cl.N#CC(O)C=O",
      "reaction_energy": 0.37,
      "barrier": 1.93,
      "error": 0.02,
      "type": "loss of hydrogen chloride"
    },
    {
      "product": "N#CCl.O/C=C/O",
      "reaction_energy": 1.48,
      "barrier": 2.16,
      "error": 0.02
    },
    {
      "product": "N#CCl.O/C=C\\O",
      "reaction_energy": 1.27,
      "barrier": 2.38,
      "error": 0.02
    },
    {
      "product": "Cl.N=C1OC1C=O",
      "reaction_energy": 1.56,
      "barrier": 2.5,
      "error": 0.02,
      "type": "loss of hydrogen chloride"
    },
    {
      "product": "N=C(Cl)C=O.[C-]#[O+].[H][H]",
      "reaction_energy": 1.26,
      "barrier": 3.04,
      "error": 0.02
    },
    {
      "product": "N=C(Cl)/C(O)=C\\O",
      "reaction_energy": 0.27,
      "barrier": 3.2,
      "error": 0.02,
      "type": "[1,3] hydrogen shift"
    },
    {
      "product": "O=CC(O)/C=N\\Cl",
      "reaction_energy": 1.15,
      "barrier": 3.99,
      "error": 0.02
    },
    {
      "product": "C=O.N=C(Cl)C=O",
      "reaction_energy": 1.03,
      "barrier": 4.73,
      "error": 0.02,
      "type": "loss of formaldehyde"
    }
  ]
}


{
  "reactant": "CCC(=N)/N=C(\\N)C#N",
  "reactions_ev": [
    {
      "product": "CC/C(N)=N/C(=N)C#N",
      "reaction_energy": -0.12,
      "barrier": 1.73,
      "error": 0.03,
      "type": "[1,5] hydrogen shift"
    }
  ]
}


{
  "reactant": "CCN(CC)[SiH](Cl)CCCS",
  "reactions_ev": [
    {
      "product": "CCN(CC)[Si]1(Cl)CCCS1.[H][H]",
      "reaction_energy": -0.26,
      "barrier": 2.03,
      "error": 0.03,
      "type": "loss of hydrogen"
    }
  ]
}